Isomers, calculated energies in kcal/mol (gas phase, no zero-point energy; best shapes found; machine-learned potential, ±2 kcal/mol)

CC1(C)N=[SH]SS1  0
CC(C)(N=S)SS  4
CC(C)([S-])/N=[S+]\S  28